Lowest calculated barriers found (gas phase, electronic energies; relative to separate molecules; products apart, ions in contact; closed-shell steps only)

{
  "reactant": "COCC(=O)O.N/C=C\\Cl",
  "reactions_kj_mol": [
    {
      "product": "COCC(=O)OC(N)CCl",
      "barrier": 76,
      "reaction_energy": -66,
      "error": 3,
      "type": "addition"
    },
    {
      "product": "CO/C=C(\\O)OC(N)CCl",
      "barrier": 173,
      "reaction_energy": 45,
      "error": 3,
      "type": "addition"
    },
    {
      "product": "COCC(O)(O)C(Cl)C=N",
      "barrier": 185,
      "reaction_energy": -2,
      "error": 3,
      "type": "addition"
    }
  ]
}

* * *

{
  "reactant": "CC1N=CN=N1.Cc1cnoc1O",
  "reactions_kj_mol": [
    {
      "product": "CC1N=CN=[NH+]1.Cc1cnoc1[O-]",
      "barrier": 56,
      "reaction_energy": 41,
      "error": 4,
      "type": "hydrogen transfer between molecules"
    },
    {
      "product": "CC1C=NOC1=O.CC1N=CN=N1",
      "barrier": 111,
      "reaction_energy": -15,
      "error": 4,
      "type": "hydrogen shift, carried by another molecule"
    },
    {
      "product": "Cc1cnoc1O/C=N\\C(C)N=N",
      "barrier": 251,
      "reaction_energy": 43,
      "error": 4
    }
  ]
}

* * *

{
  "reactant": "C=C(C)/C(CCCC)=C(\\C)F",
  "reactions_kj_mol": [
    {
      "product": "CCCCC1=C(C)CC1(C)F",
      "barrier": 161,
      "reaction_energy": 8,
      "error": 3,
      "type": "ring closure (ring of 4)"
    }
  ]
}

* * *

{
  "reactant": "CC[C@](S)(C(O)O)[C@@H]1CS1",
  "reactions_kj_mol": [
    {
      "product": "CC[C@](S)(C=O)[C@@H]1CS1.O",
      "barrier": 210,
      "reaction_energy": 47,
      "error": 3,
      "type": "loss of water"
    }
  ]
}

* * *

{
  "reactant": "C/C=C(/OC)OCCCC",
  "reactions_kj_mol": [
    {
      "product": "C=CCC.CCC(=O)OC",
      "barrier": 155,
      "reaction_energy": -59,
      "error": 2
    },
    {
      "product": "CCCCOC(=O)C(C)C",
      "barrier": 276,
      "reaction_energy": -170,
      "error": 9,
      "type": "[1,3] shift of a group"
    },
    {
      "product": "CC=C=O.CCCCOC",
      "barrier": 308,
      "reaction_energy": 52,
      "error": 2
    },
    {
      "product": "CC#COCCCC.CO",
      "barrier": 360,
      "reaction_energy": 174,
      "error": 2,
      "type": "loss of methanol"
    }
  ]
}

* * *

{
  "reactant": "C#C/C(N)=C\\CS",
  "reactions_kj_mol": [
    {
      "product": "C=C=C(N)C1CS1",
      "barrier": 174,
      "reaction_energy": -10,
      "error": 2
    },
    {
      "product": "C=CC(N)=C=CS",
      "barrier": 181,
      "reaction_energy": -3,
      "error": 2,
      "type": "[1,5] shift of a group"
    },
    {
      "product": "C=C=C(N)/C=C\\S",
      "barrier": 208,
      "reaction_energy": 1,
      "error": 2,
      "type": "[1,5] hydrogen shift"
    },
    {
      "product": "NC1=C=CSCC1",
      "barrier": 219,
      "reaction_energy": -15,
      "error": 2
    },
    {
      "product": "C=C1SCC=C1N",
      "barrier": 246,
      "reaction_energy": -155,
      "error": 2
    }
  ]
}

* * *

{
  "reactant": "C=C1CC(C)CCO1",
  "reactions_kj_mol": [
    {
      "product": "C=CC(C)CC(C)=O",
      "barrier": 257,
      "reaction_energy": -3,
      "error": 1
    },
    {
      "product": "C=CCCOC(=C)C",
      "barrier": 269,
      "reaction_energy": 78,
      "error": 2
    },
    {
      "product": "CC1CCCC(=O)C1",
      "barrier": 317,
      "reaction_energy": -89,
      "error": 8,
      "type": "[1,3] shift of a group"
    },
    {
      "product": "C#CCC(C)CCO",
      "barrier": 354,
      "reaction_energy": 121,
      "error": 1
    },
    {
      "product": "C=C=CC(C)CCO",
      "barrier": 354,
      "reaction_energy": 117,
      "error": 1
    },
    {
      "product": "C[C@]12CCO[C@@]1(C)C2",
      "barrier": 359,
      "reaction_energy": 40,
      "error": 8
    },
    {
      "product": "C=CCC(C)CC=O",
      "barrier": 423,
      "reaction_energy": 25,
      "error": 2
    }
  ]
}

* * *

{
  "reactant": "O=CC1=CCOC1",
  "reactions_kj_mol": [
    {
      "product": "C=C(C=O)CC=O",
      "barrier": 253,
      "reaction_energy": -14,
      "error": 1
    },
    {
      "product": "O/C=C1/C=COC1",
      "barrier": 370,
      "reaction_energy": 16,
      "error": 1,
      "type": "[1,5] hydrogen shift"
    }
  ]
}

* * *

{
  "reactant": "C=C(O)CSCC",
  "reactions_kj_mol": [
    {
      "product": "C=C(C)O.CC=S",
      "barrier": 186,
      "reaction_energy": 90,
      "error": 2
    },
    {
      "product": "CCSCC(C)=O",
      "barrier": 264,
      "reaction_energy": -42,
      "error": 2,
      "type": "[1,3] hydrogen shift"
    },
    {
      "product": "C=C=O.[CH2-][SH+]CC",
      "barrier": 299,
      "reaction_energy": 316,
      "error": 2,
      "type": "loss of ketene"
    },
    {
      "product": "C=C.C=C(O)CS",
      "barrier": 327,
      "reaction_energy": 113,
      "error": 2,
      "type": "loss of ethylene"
    },
    {
      "product": "C=C=CSCC.O",
      "barrier": 350,
      "reaction_energy": 128,
      "error": 2,
      "type": "loss of water"
    },
    {
      "product": "C=C=O.CCSC",
      "barrier": 382,
      "reaction_energy": 80,
      "error": 2,
      "type": "loss of ketene"
    },
    {
      "product": "CC1(O)CCSC1",
      "barrier": 407,
      "reaction_energy": -70,
      "error": 2
    }
  ]
}

* * *

{
  "reactant": "CCC(N)(CC)[SiH2]O",
  "reactions_kj_mol": [
    {
      "product": "C/C=C(/CC)[SiH2]O.N",
      "barrier": 304,
      "reaction_energy": 49,
      "error": 2,
      "type": "loss of ammonia"
    },
    {
      "product": "C/C=C(\\CC)[SiH2]O.N",
      "barrier": 313,
      "reaction_energy": 45,
      "error": 2,
      "type": "loss of ammonia"
    },
    {
      "product": "CCC(=N)CC.[H][H].[OH+]=[SiH-]",
      "barrier": 345,
      "reaction_energy": 282,
      "error": 2
    },
    {
      "product": "CC[C@]1(N)CC[Si@H]1O.[H][H]",
      "barrier": 347,
      "reaction_energy": 114,
      "error": 2,
      "type": "loss of hydrogen"
    }
  ]
}

* * *

{
  "reactant": "C=CC(N)C=C=O",
  "reactions_kj_mol": [
    {
      "product": "N[C@H]1[C@H]2CC(=O)[C@@H]12",
      "barrier": 119,
      "reaction_energy": 12,
      "error": 2
    },
    {
      "product": "C#CO.C=CC=N",
      "barrier": 195,
      "reaction_energy": 200,
      "error": 2
    },
    {
      "product": "N[C@H]1[C@H]2C[C@@H]1C2=O",
      "barrier": 215,
      "reaction_energy": 76,
      "error": 2
    },
    {
      "product": "C=CC([NH3+])C#C[O-]",
      "barrier": 230,
      "reaction_energy": 183,
      "error": 2,
      "type": "[1,3] hydrogen shift"
    },
    {
      "product": "C=C=O.C=CC=N",
      "barrier": 231,
      "reaction_energy": 60,
      "error": 2,
      "type": "loss of ketene"
    },
    {
      "product": "NC1C=CC(=O)C1",
      "barrier": 241,
      "reaction_energy": -113,
      "error": 2
    },
    {
      "product": "NC1C=CC(O)=C1",
      "barrier": 332,
      "reaction_energy": -53,
      "error": 2
    },
    {
      "product": "C#C.N/C=C\\C=O",
      "barrier": 332,
      "reaction_energy": 98,
      "error": 2,
      "type": "loss of acetylene"
    }
  ]
}

* * *

{
  "reactant": "CC[B-]1(/[NH+]=C\\C(C)CS)COC1",
  "reactions_kj_mol": [
    {
      "product": "CCB1COC[C@H]([C@@H](C)CS)N1",
      "barrier": 131,
      "reaction_energy": -213,
      "error": 4,
      "type": "[1,3] shift of a group"
    }
  ]
}